Computed reactions and their energies (electronic energies, gas phase; relative to separate molecules; products apart, ions in contact; closed-shell steps only; machine-learned potential)

product, reaction energy (kJ/mol)

**COCCO[N+](=O)[O-]**
COCC=O.O=NO	-72 ± 2
C=COC.O=[N+]([O-])O	48 ± 2
COC1CON(O)O1	4 ± 2
**CC/C(C#N)=C(/C)S**
C.C=C(C#N)C(C)=S	94 ± 2  (loss of methane)
C=C(S)C1(CC)C=N1	200 ± 2
C=C.CC(S)=C=C=N	279 ± 2  (loss of ethylene)
C/C(S)=C1\[C]NCC1	150 ± 2
C.CCC(=C=S)C#N	112 ± 2  (loss of methane)
**CC(=O)C(C#N)CS(C)(=O)=O**
C=S1(=O)CC(C#N)C(C)(O)O1	185 ± 3
CC1(O)OS(C)(=O)=CC1C#N	172 ± 3
C=C(O)C(C#N)CS(C)(=O)=O	48 ± 3
C=S(=O)(O)CC(C#N)C(C)=O	199 ± 3  ([1,3] hydrogen shift)
C=C=O.CS(=O)(=O)CC=C=N	214 ± 3  (loss of ketene)
C=S1(=O)CC(C(C)=O)C(=N)O1	179 ± 3
CC(=O)[C@@H]1C(=N)[C@@H]1S(C)(=O)=O	159 ± 3
**NSC/C=C(/N)CF**
NC1(CF)CCSN1	-48 ± 2
**CC#CCOS(=O)(=O)[O-]**
C=C=C(C)OS(=O)(=O)[O-]	0 ± 3  ([3,3] sigmatropic shift)
CC#CC=O.O=[SH](=O)[O-]	62 ± 3
CC(=O)C1=S(=O)([O-])OC1	37 ± 3
**Nc1ccccc1.O=[N+]([O-])CO[N+](=O)[O-]**
N[C@@]12C=CC=C[C@@H]1ON(OC[N+](=O)[O-])O2	82 ± 5  ([3+2] cycloaddition)
NC1=CC=C[C@@H]2ON(OC[N+](=O)[O-])O[C@H]12	77 ± 5  (cycloaddition)
NC1=CC=C[C@@H]2ON(CO[N+](=O)[O-])O[C@H]12	92 ± 5  ([3+2] cycloaddition)
**COC1=C=C(Cl)C(C)=CC1**
COc1ccc(C)c(Cl)c1	-277 ± 3
C=C/C(C)=C(/Cl)C#COC	37 ± 3  (ring opening)
CC1=CCC(=O)C(C)=C1Cl	-262 ± 3  ([1,3] shift of a group)
COC1=C2C(Cl)=C(C)C2C1	111 ± 3  (ring closure (ring of 4))
**O=S(=O)([O-])OCc1ccc(C(F)(F)F)cc1**
O=Cc1ccc(C(F)(F)F)cc1.O=[SH](=O)[O-]	40 ± 5
C=O.O=S([O-])Oc1ccc(C(F)(F)F)cc1	106 ± 5  (loss of formaldehyde)